Isomers by computed energy, kJ/mol (gas phase, no zero-point energy; best shapes found; from a machine-learned potential, ±1.5 kJ/mol)

| isomer | energy |
|---|---|
| C[N+]12N=S1[N-]2 | 0 |
| CN1N=NS1 | 1 |
| C=NNN=S | 3 |
| C/N=N/N=S | 40 |